Retro-[2+2] cycloaddition, calculated barrier (electronic energies, gas phase; closed-shell steps only; machine-learned potential)

(barrier; kcal/mol)
C[C@H]1NC(=O)[C@H]1F>>C/C=C\F.N=C=O  51.4 ± 0.5
NC(=O)[C@H]1NC(=O)[C@H]1Oc1ccccc1>>N=C=O.NC(=O)/C=C\Oc1ccccc1  61.2 ± 1.1
CS(=O)C1CNC1=O>>C=CS(C)=O.N=C=O  58.4 ± 0.6
C=CCC1CNC1=O>>C=CCC=C.N=C=O  54.8 ± 0.6
O=C1N[C@H](c2ccncc2)[C@H]1OC(F)(F)F>>N=Cc1ccncc1.O=C=COC(F)(F)F  62.4 ± 1.1
O=C1N[C@H](Br)[C@H]1S>>N=C=O.S/C=C/Br  56.1 ± 0.5
CC1(C)CSC1(O)F>>C=C(C)C.OC(F)=S  66.6 ± 0.6
O=C(O)[C@H]1C(=O)N[C@@H]1CO>>N=C=O.O=C(O)/C=C/CO  50.7 ± 0.7
O=C1NCC1C(F)(F)F>>C=N.O=C=CC(F)(F)F  54.9 ± 0.6
O=C1CC(C(=O)O)N1>>C=C=O.N=CC(=O)O  65.0 ± 2.1